Calculated relative energies of isomers, kcal/mol (gas phase, electronic energies; best shapes found; machine-learned potential)

C[C@]1(P)C(=O)CC[C@@H]1O  0.0
CCC(=O)C(C)(P)C=O  8.4 ± 0.6
CCC(=O)[C@]1(C)P[C@@H]1O  17.1 ± 0.6
CC[C@]1(O)P[C@]1(C)C=O  19.5 ± 0.7
C/C=C(\O)C(C)(P)C=O  21.5 ± 0.6

C=C(CC[C@H](C)N)[C@@H](C)[SiH2]F  0.0
C[C@H]1CC[C@@](C)([C@@](C)(F)[SiH3])N1  38.6 ± 0.8
C=C(CC[C@H](C)N)[C@@](C)(F)[SiH3]  52.8 ± 0.8

CC(C)C(N)C=N  0.0
CCCC(N)C=N  0.1 ± 0.5
CC(C=N)CCN  0.7 ± 0.5
CC(CN)CC=N  1.4 ± 0.5
C[C@H]1C[C@@H](N)[C@@H]1N  5.3 ± 0.5

N#C/C(=N/C=O)OCCl  0.0
N=C(C=O)/C(Cl)=N/C=O  0.4 ± 0.6
N=C1/C(=N/C=O)OC1Cl  8.2 ± 0.6

C=C(N)/C=C\C(=S)OCC  0.0
CCOC1=C/C(=C(\C)N)S1  10.2 ± 0.7
CCOC(=S)C=C=C(C)N  10.3 ± 0.7
CCOC1=C(/C=C(\C)N)S1  37.4 ± 0.7
C=C([NH3+])/[C-]=C\C(=S)OCC  60.2 ± 0.7

C=C1CNCC1(C)OC  0.0
C/N=C/C(C)=C(/C)OC  1.9 ± 0.7
C=NC/C(C)=C(/C)OC  10.3 ± 0.7

CCN1C[C@H]2CCO[C@H]21  0.0
CC/N=C/C=C/OCC  1.4 ± 0.6
CCOC1C=CN1CC  23.4 ± 0.6

C=C(N=C=O)SNBN  0.0
NBNSC1=NC(=O)C1  11.5 ± 0.6
NBN1SC12CC(=O)N2  20.2 ± 0.6
[C-]#[N+]C(=O)CSNBN  20.7 ± 0.6

COCCS(=O)(=O)O  0.0
COC(C)OS(=O)O  7.3 ± 0.6
CC[O+](C)S(=O)(=O)[O-]  12.7 ± 0.6
COCC=S(=O)(O)O  48.5 ± 0.6

CC(C)/C=C/C(=O)O  0.0
C[C@H]1C[C@@H]1C=C(O)O  32.7 ± 0.3
C[C@H]1C[C@H]1C=C(O)O  33.0 ± 0.3
CC(C)C=C=C(O)O  45.1 ± 0.3